Substituent effects on [R]C1=CC(=O)NC1=O with formonitrile oxide ([3+2] cycloaddition), computed (gas phase, no zero-point energy; relative to separate molecules; lowest routes found; machine-learned potential, ±0.04 eV)

R = benzyl: C#[N+][O-].O=C1C=C(Cc2ccccc2)C(=O)N1 → O=C1NC(=O)[C@]2(Cc3ccccc3)ON=C[C@H]12

barrier, reaction energy (eV)
R = 4-(trifluoromethyl)phenyl, 0.39, -1.71
R = carboxymethyl, 0.47, -1.96
R = allyl, 0.40, -1.91
R = 4-pyridyl, 0.38, -1.73
R = fluoro, 0.50, -2.11
R = trifluoromethoxy, 0.49, -1.91
R = carbamoyl, 0.63, -1.82
R = cyclobutyl, 0.44, -1.89
R = benzyl, 0.39, -1.90
R = ethyl, 0.44, -1.87
R = fluoromethyl, 0.58, -1.87
R = aminomethyl, 0.46, -1.96